Computed reactions and their energies (gas phase, no zero-point energy; products apart)

CC=[C:1]=C=[C:2](O)[CH2:3][OH:4] → C/C=[CH:1]/C#[C:2]O.[CH2:3]=[O:4] (loss of formaldehyde): broken C2-C3, O4-H5; formed C1-H5; energy change 22.7 ± 0.3 kcal/mol

C[CH:1]=C=C=C(O)[CH2:2]O → C[CH2:1]C#C/C(O)=[CH:2]/O ([1,5] hydrogen shift): broken C2-H3; formed C1-H3; energy change -12.5 ± 0.3 kcal/mol

C[CH:1]=C=C=[C:2](CO)[OH:3] → C[C:1]#CC#[C:2]CO.[OH2:3] (loss of water): broken C1-H4, C2-O3; formed O3-H4; energy change 16.4 ± 0.3 kcal/mol

CC=[C:1]=[C:2]=C(O)C[OH:3] → C/C=[C:1]1/[CH:2]=C(O)C[O:3]1 (rearrangement): broken O3-H4; formed C1-O3, C2-H4; energy change -36.3 ± 0.3 kcal/mol

C[CH:1]=C=C=C(O)[CH2:2][OH:3] → C[CH:1](C#CC(O)=[CH2:2])[OH:3] ([1,5] shift of a group): broken C2-O3; formed C1-O3; energy change -8.1 ± 0.3 kcal/mol

CC[C@H]1C=C[C@@H:2]([N+:3](=O)[O-:4])C=[CH:1]1 → CC[C@H]1C=C[CH:2]=C[C@H:1]1[O:4][N:3]=O ([2,3] sigmatropic shift): broken C2-N3; formed C1-O4; energy change 0.8 ± 0.8 kcal/mol

CC[C@H]1C=C[C@@H:1]([N+](=O)[O-:2])C=C1 → CCC1C=C[C:1](=[N+]([O-])[OH:2])C=C1 ([1,3] hydrogen shift): broken C1-H3; formed O2-H3; energy change 0.7 ± 0.8 kcal/mol